Calculated reaction path (gas phase, no zero-point energy; from a machine-learned potential, ±0.8 kcal/mol)

CC(=O)N[SiH2]OCOC(F)(F)F → C/C(O)=N\[SiH2]OCOC(F)(F)F ([1,3] hydrogen shift)

20
reactant, positions in Å
C -1.85 1.13 -0.50
O -0.94 0.53 0.35
Si -0.66 -1.10 0.43
O -1.66 0.72 -1.86
C -0.74 1.41 -2.56
F 0.48 1.35 -2.02
F -1.06 2.70 -2.67
F -0.69 0.89 -3.78
N 0.17 -1.43 1.89
C 1.48 -1.14 2.24
C 2.32 -0.50 1.16
O 1.91 -1.39 3.35
H -2.87 0.82 -0.28
H -1.74 2.20 -0.42
H -1.94 -1.81 0.48
H 0.16 -1.50 -0.72
H -0.33 -1.83 2.67
H 3.27 -0.21 1.59
H 1.82 0.37 0.74
H 2.49 -1.21 0.36

20
transition state, 42.4 kcal/mol above the reactant
C -1.86 1.31 -0.37
O -0.62 0.85 0.02
Si -0.22 -0.75 0.06
O -2.13 1.02 -1.74
C -1.73 1.94 -2.63
F -0.43 2.21 -2.56
F -2.37 3.11 -2.47
F -2.00 1.49 -3.84
N 0.38 -1.15 1.61
C 1.57 -1.44 2.10
C 2.88 -1.53 1.41
O 1.44 -1.68 3.35
H -2.67 0.82 0.17
H -1.90 2.39 -0.21
H -1.44 -1.52 -0.21
H 0.83 -1.00 -0.95
H 0.25 -1.40 2.92
H 3.61 -0.93 1.97
H 2.83 -1.18 0.39
H 3.22 -2.56 1.44

20
product, +11.6 kcal/mol relative to the reactant
C -1.81 1.32 -0.47
O -0.56 0.85 -0.10
Si -0.17 -0.75 -0.02
O -2.08 1.05 -1.86
C -1.67 1.98 -2.73
F -0.36 2.24 -2.64
F -2.30 3.15 -2.56
F -1.93 1.55 -3.95
N 0.24 -1.11 1.59
C 1.35 -1.41 2.11
C 2.71 -1.54 1.48
O 1.43 -1.67 3.43
H -2.61 0.81 0.05
H -1.85 2.39 -0.30
H -1.36 -1.54 -0.39
H 0.93 -0.98 -0.98
H 0.53 -1.59 3.77
H 3.42 -0.94 2.04
H 2.69 -1.22 0.44
H 3.03 -2.57 1.54

Bond lengths, start to saddle to product (Å; atoms in order): N9–H17 1.01, 1.35, 2.25; O12–H17 2.38, 1.30, 0.97